Computed reactions and barriers (gas phase, electronic energies; reactants and products apart; machine-learned potential)

BrC1([N:1]2[CH2:2][O:3]2)CSC1 → BrC1([NH:1][CH:2]=[O:3])CSC1 (rearrangement): broken N1–O3, C2–H4; formed N1–H4; barrier 38.6 ± 2.1 kcal/mol   energy change -66.9 ± 0.6 kcal/mol

C1ON1[C:2]1([Br:1])CS[CH2:3]1 → C1ON1[C:2]1=[CH:3]SC1.[BrH:1] (loss of hydrogen bromide): broken Br1–C2, C3–H4; formed Br1–H4; barrier 43.6 ± 0.6 kcal/mol   energy change 22.4 ± 0.6 kcal/mol

C1SC[C:2]1(N1[CH2:3][O:4]1)[Br:1] → C1SC[C:2]1=[N+]([CH2:3][Br:1])[O-:4] (rearrangement): broken Br1–C2, C3–O4; formed Br1–C3; barrier 65.1 ± 0.6 kcal/mol   energy change -7.5 ± 0.6 kcal/mol

* * *

CN=C=[C:2](Cl)Cl.O=C(F)C#[CH:1] → C[N+]#C[C:2](Cl)(Cl)[CH:1]=C=C([O-])F (addition): formed C1–C2; barrier 20.5 ± 0.8 kcal/mol   energy change 7.8 ± 0.8 kcal/mol

ClC(Cl)=[C:4]=N[CH3:3].O=C(F)[C:2]#[CH:1] → O=C(F)/[CH:2]=[CH:1]/[C:4](N=[CH2:3])=C(Cl)Cl (addition): broken C3–H5; formed C1–C4, C2–H5; barrier 23.9 ± 0.8 kcal/mol   energy change -61.8 ± 0.8 kcal/mol